Loss of ethanol, calculated reaction energy and barrier (gas phase, electronic energies; products apart; closed-shell steps only; machine-learned potential)

reaction energy, barrier in kJ/mol
CCOC(S)C(=S)OC>>CCO.COC(=S)C=S  70 ± 3  165 ± 3
CCOC(C)(CO)C(Cl)=C=O>>C=C(CO)C(Cl)=C=O.CCO  73 ± 3  302 ± 3
C/C(=C(/C=O)C(C)O)C(C)C>>CC(=C=C=O)C(C)C.CCO  157 ± 2  388 ± 2
CCOC1(C)C=C1CC>>C/C=C1C=C\1C.CCO  98 ± 2  245 ± 2
CCOC(=S)CNC>>CCO.CNC=C=S  159 ± 2  321 ± 2
CC(C)=C[C@@H](C)[C@@H](C)O>>C=C(C)/C=C/C.CCO  98 ± 2  315 ± 9